[1,3] hydrogen shift, calculated (gas phase, no zero-point energy; closed-shell steps only)

(barrier; kJ/mol)
CC1=C(O)CCC(F)(Cl)C1>>C[C@H]1C[C@@](F)(Cl)CCC1=O  270 ± 3
C[C@@]1(Cl)[C@H]2[C@@H]1N2N>>C[C@]1(Cl)[C-]2[C@H]1N2[NH3+]  223 ± 2
CC/C([SiH2]C(C)O)=C(/C)O>>CC[C@H]([SiH2][C@@H](C)O)C(C)=O  255 ± 3
NN=C=C=C(N)S>>NN=C=C=C([NH3+])[S-]  138 ± 2
CC(C)(CN)[C@](C)(F)[C@@H](N)S>>CC(C)(CN)[C@](C)(F)[C@@H]([NH3+])[S-]  131 ± 3
S=C1NC=C=CO1>>SC1=NC=C=CO1  147 ± 2
CCN=C=NC#N>>C/C=N/C=N/C#N  296 ± 2
CS(=O)COS(=O)(=O)c1ccccc1>>C[S+](O)[CH-]OS(=O)(=O)c1ccccc1  204 ± 4
COC1=NNCC1>>COC1CCN=N1  466 ± 9
CCC(C)(C)C(=S)CO>>CCC(C)(C)/C(S)=C\O  245 ± 3
CCC/N=C(/C)Cl>>C=C(Cl)NCCC  295 ± 2
O=CC1=NNCC1>>O=CC1CCN=N1  492 ± 9
C=CC/C(=N\O)C1CCC1>>C=CCC(N=O)C1CCC1  351 ± 3
N/C=C(\F)C(O)(O)CBr>>[NH2+]=C[C@H](F)[C@]([O-])(O)CBr  249 ± 3
C1CC(C2=NNCC2)C1>>C1CC(=C2CCNN2)C1  334 ± 3
NN(COS)C(=O)OS>>[NH3+]N([CH-]OS)C(=O)OS  325 ± 3
FCC1=NNCC1>>FCC1CCN=N1  467 ± 9
CCSN(C)CC(=O)O>>CC[SH+]N(C)/C=C(\[O-])O  270 ± 3
ClC1=NNCC1>>ClC1CCN=N1  453 ± 9
C=C(C)N(C)C(Br)CF>>[CH-]=C(C)[NH+](C)C(Br)CF  318 ± 3
C=C1C(C)=CC[SiH]1C>>CC1=CC[Si](C)=C1C  370 ± 9
CN(C)C(N)(N)C=S>>C[NH+](C)C(N)(N)[C-]=S  225 ± 2
O/C=C(\C=S)C/N=C/O>>O=CNC/C(C=S)=C/O  175 ± 3
CC(C)(C)/N=C(/O)C[SiH3]>>CC(C)(C)NC(=O)C[SiH3]  129 ± 3
CO[C@H](Cl)[C@@H](F)C(=O)Cl>>COC(Cl)/C(F)=C(\O)Cl  324 ± 3